Calculated reaction path (electronic energies, gas phase; ±3 kJ/mol)

CC1CSC=C1ON → CC(C)=C(C=S)ON

Start (Å)
C 0.803 -1.586 -0.013
C 0.487 -0.149 0.399
C 1.671 0.801 0.206
S 1.588 1.422 -1.509
C -0.150 1.185 -1.503
C -0.581 0.417 -0.498
O -1.877 -0.025 -0.442
N -2.347 0.010 0.924
H -0.092 -2.205 0.042
H 1.559 -2.018 0.642
H 1.176 -1.610 -1.037
H 0.166 -0.126 1.439
H 1.585 1.659 0.871
H 2.633 0.316 0.362
H -0.764 1.587 -2.293
H -2.942 -0.810 0.968
H -2.976 0.809 0.938

Saddle point (Å), 300 kJ/mol above the start
C 0.638 -1.726 0.064
C 0.563 -0.231 0.178
C 1.705 0.536 0.539
S 1.437 2.124 -1.671
C -0.094 1.456 -1.415
C -0.462 0.494 -0.502
O -1.724 -0.070 -0.595
N -2.334 -0.041 0.718
H -0.327 -2.176 0.278
H 1.386 -2.139 0.738
H 0.912 -1.976 -0.962
H 0.765 0.054 1.412
H 1.597 1.587 0.735
H 2.650 0.050 0.742
H -0.876 1.708 -2.127
H -3.012 -0.794 0.652
H -2.882 0.818 0.717

Product (Å), +67 kJ/mol from the start
C 0.163 -1.565 0.804
C 0.552 -0.220 0.276
C 1.699 0.442 0.971
S 1.314 2.671 -1.258
C 0.088 1.606 -1.408
C -0.129 0.335 -0.753
O -1.186 -0.374 -1.321
N -2.376 -0.180 -0.520
H -0.335 -1.451 1.770
H 1.057 -2.163 0.976
H -0.497 -2.100 0.127
H 1.910 -0.074 1.905
H 1.501 1.494 1.168
H 2.596 0.417 0.350
H -0.704 1.832 -2.119
H -2.650 -1.127 -0.270
H -3.063 0.133 -1.200

Bond lengths, start to saddle to product (Å; atoms in order): C2-H12 1.09, 1.28, 2.13; C3-S4 1.83, 2.73, 3.18; C3-H12 2.16, 1.37, 1.09


C=CCSSCC(F)(F)F → C=CC=S.FC(F)(F)CS

Start (Å)
C -2.051 -1.402 0.565
S -0.351 -1.313 1.179
S 0.752 -1.131 -0.515
C 0.989 0.662 -0.720
C -2.735 -0.068 0.416
F -3.996 -0.239 -0.002
F -2.125 0.716 -0.479
F -2.785 0.605 1.568
C 2.404 1.129 -0.547
C 3.438 0.406 -0.122
H -2.059 -1.908 -0.397
H -2.620 -1.989 1.285
H 0.628 0.917 -1.718
H 0.328 1.154 -0.010
H 2.559 2.172 -0.803
H 3.331 -0.636 0.140
H 4.416 0.854 -0.030

Saddle point (Å), 278 kJ/mol above the start
C -2.016 0.282 0.918
S -0.330 0.502 1.474
S 0.749 -2.574 -1.114
C 1.065 -0.837 -1.197
C -2.853 1.535 1.011
F -4.097 1.287 0.579
F -2.364 2.531 0.272
F -2.947 1.970 2.270
C 2.470 -0.346 -1.010
C 3.472 -1.043 -0.482
H -1.987 -0.035 -0.126
H -2.506 -0.502 1.490
H 0.601 -0.414 -2.089
H 0.450 -0.438 -0.347
H 2.632 0.682 -1.316
H 3.337 -2.070 -0.167
H 4.447 -0.596 -0.357

Product (Å), +84 kJ/mol from the start
C -1.626 -0.675 1.563
S 0.047 -0.268 2.092
S 0.087 -1.291 -1.807
C 0.965 0.006 -2.242
C -2.411 0.513 1.066
F -3.632 0.122 0.670
F -1.827 1.102 0.019
F -2.578 1.440 2.009
C 2.114 0.555 -1.527
C 2.833 -0.135 -0.631
H -1.606 -1.426 0.778
H -2.152 -1.081 2.424
H 0.684 0.543 -3.144
H 0.560 -0.189 0.858
H 2.400 1.565 -1.788
H 2.583 -1.162 -0.398
H 3.682 0.311 -0.135

Changing bonds at start, saddle and product (Å; atoms numbered as listed): S2-S3 2.03, 4.16, 4.03; C4-H14 1.09, 1.12, 3.13; S2-H14 2.82, 2.19, 1.34